Calculated reactions, lowest barriers found (electronic energies, gas phase; relative to the pair in contact; ±0.7 kcal/mol)

CS(=O)(=O)/C=C/C=O.C[S-]
1. CSC(C=O)C=S(C)(=O)[O-]; barrier 2 kcal/mol, ΔE 2 kcal/mol
2. CSO/C=C/C=S(C)(=O)[O-]; barrier 65 kcal/mol, ΔE 27 kcal/mol

C=[NH2+].O=C/C=C/C(F)F
1. FC(F)C1C=COC[NH2+]1; barrier 22 kcal/mol, ΔE -16 kcal/mol
2. [NH2+]=CO/C=C\CC(F)F; barrier 35 kcal/mol, ΔE -19 kcal/mol